Calculated barriers (electronic energies, gas phase; relative to separate molecules)

reaction, barrier (kcal/mol)
CC12N=NC(O)=C1S2 -> CC1=NN=C(O)C1=S | 1.8 ± 2.1
CC12N=NC(O)=C1S2 -> C[C@]12N=NC(=O)[C@H]1S2 | 40.7 ± 0.6
CC[C@H]1CN[C@H]1F -> CCC1C=NC1.F | 44.5 ± 0.5
C#CCC(C=[OH+])CO -> C=C1CC(CO)C=[O+]1 | 19.4 ± 0.3
C#CCC(C=[OH+])CO -> C#CCCC(O)[O+]=C | 86.0 ± 0.4
C#CN.CS -> CSC[C]N | 30.0 ± 0.4
C#CN.CS -> C=C(N)SC | 38.5 ± 0.4
C#CN.CS -> N[C]CCS | 56.0 ± 2.0
C#CN.CS -> C=C=N.CS | 57.1 ± 0.4
C#CN.CS -> C#CNC.S | 74.5 ± 0.3